Loss of hydrogen cyanide, calculated (gas phase, no zero-point energy; products apart; closed-shell steps only)

(barrier, reaction energy; kJ/mol)
- CNC(=C=N)C(C)(Br)C=N → C#N.CN/C(C=N)=C(/C)Br: 144 ± 3, -12 ± 3
- C=NC(=O)C(C)(C)F → C#N.CC(C)(F)C=O: 316 ± 2, 50 ± 2
- O=Cc1ocnc1CBr → C#N.O=C=C(C=O)CBr: 394 ± 3, 122 ± 3
- C=NN1CCOC1 → C#N.C1COCN1: 242 ± 2, -52 ± 2
- C/N=N/CCC#N → C#N.C=C/N=N/C: 401 ± 9, 116 ± 2
- C=NN(O)/N=C(\Br)C(C)O → C#N.C[C@@H](O)[C@@H](Br)/N=N/O: 142 ± 3, -94 ± 3